Isomers by computed energy, kcal/mol (gas phase, no zero-point energy; best shapes found; machine-learned potential, ±0.4 kcal/mol)

OC[N+]#CC[SiH3]  0.0
C=C=[N+]([SiH3])CO  5.1
C=C=NC[OH+][SiH3]  16.1
[OH2+]CN=C=C[SiH3]  38.2

[O-]C1=[Si]2C[S+]2[SiH2]1  0.0
O=C1[SiH]=CS[SiH2]1  8.3
Oc1[siH]cs[siH]1  18.6
O=C=[SiH]C[S+]=[SiH-]  20.0
[O-]C1=[SiH][S+]=C[SiH2]1  20.2
OC1=[Si]=CS[SiH2]1  23.0